Calculated reactions (gas phase, electronic energies; relative to separate molecules; ±3 kJ/mol)

reactant: CC(C)(C)CN=[C:1]=[S:2].C[NH2:3]
product: CC(C)(C)C/N=[C:1](/[SH:2])[NH:3]C
bonds: broken N3–H4; formed C1–N3, S2–H4
barrier: 154 kJ/mol